Easiest reactions found, calculated (electronic energies, gas phase; relative to separate molecules; products apart, ions in contact; closed-shell steps only; from a machine-learned potential)

# CC[N+]1=CC[BH2-]1
→ BN(C=C)CC: barrier 13 ± 1 kcal/mol; reaction energy -19 ± 1 kcal/mol  (ring opening)
→ CCN1BCC1: barrier 39 ± 1 kcal/mol; reaction energy -20 ± 1 kcal/mol  (hydrogen shift)
→ [CH]N(BC)CC: barrier 80 ± 1 kcal/mol; reaction energy 25 ± 1 kcal/mol

# O=C=NCN1CC1
→ C=NC(=O)N1CC1: barrier 45 ± 1 kcal/mol; reaction energy 7 ± 1 kcal/mol  ([1,3] shift of a group)
→ C1=NC1.C=NC=O: barrier 68 ± 1 kcal/mol; reaction energy 49 ± 1 kcal/mol
→ C=NCCOC#N: barrier 69 ± 1 kcal/mol; reaction energy 11 ± 1 kcal/mol
→ C=NCCN=C=O: barrier 71 ± 2 kcal/mol; reaction energy -15 ± 1 kcal/mol
→ O=C/N=C/N1CC1: barrier 72 ± 1 kcal/mol; reaction energy 10 ± 1 kcal/mol  ([1,3] hydrogen shift)
→ O=C1N2CCN1C2: barrier 76 ± 1 kcal/mol; reaction energy 17 ± 1 kcal/mol

# CC(C)=C=C(O)/N=C\N
→ CC(C)=C/C(O)=N\C=N: barrier 16 ± 1 kcal/mol; reaction energy -21 ± 1 kcal/mol  ([1,5] hydrogen shift)

# CC1=C(F)N(N)CSC1
→ C=C(C)/C(F)=N/N.C=S: barrier 35 ± 1 kcal/mol; reaction energy 23 ± 1 kcal/mol  (retro-[4+2] cycloaddition)
→ CC1=C(F)N([NH3+])[CH-]SC1: barrier 72 ± 1 kcal/mol; reaction energy 70 ± 1 kcal/mol  ([1,3] hydrogen shift)
→ CC1CSC[N+]([NH-])=C1F: barrier 74 ± 1 kcal/mol; reaction energy 15 ± 1 kcal/mol  ([1,4] hydrogen shift)
→ CC1=C(F)N(CN)SC1: barrier 75 ± 2 kcal/mol; reaction energy -12 ± 1 kcal/mol

# CCC(=N)OC
→ CCC(=O)NC: barrier 58 ± 1 kcal/mol; reaction energy -16 ± 1 kcal/mol  ([1,3] shift of a group)
→ COC1(N)CC1: barrier 83 ± 1 kcal/mol; reaction energy 25 ± 1 kcal/mol
→ CC=C=N.CO: barrier 86 ± 1 kcal/mol; reaction energy 40 ± 1 kcal/mol  (loss of methanol)
→ C/C=C(/N)OC: barrier 89 ± 1 kcal/mol; reaction energy 15 ± 1 kcal/mol  ([1,3] hydrogen shift)
→ CC.COC#N: barrier 107 ± 1 kcal/mol; reaction energy 29 ± 1 kcal/mol  (loss of ethane)

# CC(=O)CCC(=N)OCOC(F)(F)F
→ C=C=O.CCC(=N)OCOC(F)(F)F: barrier 99 ± 1 kcal/mol; reaction energy 29 ± 1 kcal/mol  (loss of ketene)
→ CCC(C)=O.N#COCOC(F)(F)F: barrier 103 ± 1 kcal/mol; reaction energy 31 ± 1 kcal/mol

# C=C=C=O.S=C=C=CCCl
→ C=C(C#[O+])C(C#C[S-])CCl: barrier 4 ± 1 kcal/mol; reaction energy -9 ± 2 kcal/mol  (addition)
→ C=C1C(=O)C(=C=S)C1CCl: barrier 5 ± 1 kcal/mol; reaction energy -58 ± 1 kcal/mol  ([2+2] cycloaddition)
→ C#CC(=O)SC=C=CCCl: barrier 16 ± 1 kcal/mol; reaction energy -30 ± 1 kcal/mol  (addition)
→ C#CC(=O)C(S)=C=CCCl: barrier 20 ± 1 kcal/mol; reaction energy -31 ± 1 kcal/mol  (addition)

# C=C(C)COC(=N)CCCO
→ C=C(C)CO/C(N)=C\CCO: barrier 70 ± 1 kcal/mol; reaction energy 12 ± 1 kcal/mol  ([1,3] hydrogen shift)
→ C=CCC(=N)OCC(=C)C.O: barrier 71 ± 1 kcal/mol; reaction energy 11 ± 1 kcal/mol  (loss of water)
→ C=C(C)COC(=N)CC.C=O: barrier 94 ± 1 kcal/mol; reaction energy 18 ± 1 kcal/mol  (loss of formaldehyde)
→ C=C(C)CO/N=C\CCCO: barrier 128 ± 1 kcal/mol; reaction energy 40 ± 1 kcal/mol

# C=C(C)C1(OC)CO1
→ COC1=C(C)CCO1: barrier 57 ± 1 kcal/mol; reaction energy -21 ± 1 kcal/mol  ([1,3] shift of a group)
→ C=O.CC(C)=C1CO1: barrier 59 ± 1 kcal/mol; reaction energy 23 ± 1 kcal/mol  (loss of formaldehyde)
→ C=C(C)C(=O)COC: barrier 67 ± 1 kcal/mol; reaction energy -18 ± 1 kcal/mol
→ COC(C=O)=C(C)C: barrier 68 ± 2 kcal/mol; reaction energy -19 ± 1 kcal/mol

# C=C(C)C(O)S
→ C=C(C)C=S.O: barrier 42 ± 1 kcal/mol; reaction energy 8 ± 1 kcal/mol  (loss of water)
→ C=C(C)C=O.S: barrier 43 ± 1 kcal/mol; reaction energy 8 ± 1 kcal/mol  (loss of hydrogen sulfide)
→ CC1(C)SC1O: barrier 52 ± 1 kcal/mol; reaction energy -5 ± 1 kcal/mol
→ C/C(=C\O)CS: barrier 61 ± 2 kcal/mol; reaction energy -1 ± 1 kcal/mol  ([1,3] shift of a group)
→ C[C@@]1(S)C[C@H]1O: barrier 63 ± 2 kcal/mol; reaction energy 10 ± 1 kcal/mol
→ CC1(C)OC1S: barrier 67 ± 1 kcal/mol; reaction energy 9 ± 1 kcal/mol
→ C[C@@]1(O)C[C@H]1S: barrier 75 ± 2 kcal/mol; reaction energy 8 ± 1 kcal/mol
→ C=C(C)C(O)=S.[H][H]: barrier 75 ± 1 kcal/mol; reaction energy 16 ± 1 kcal/mol  (loss of hydrogen)
→ C=CC.OC=S: barrier 80 ± 1 kcal/mol; reaction energy 12 ± 1 kcal/mol  (loss of propene)
→ C=C(C)C(=O)S.[H][H]: barrier 89 ± 1 kcal/mol; reaction energy 15 ± 1 kcal/mol  (loss of hydrogen)

# COC(=N)CCF
→ CNC(=O)CCF: barrier 57 ± 1 kcal/mol; reaction energy -17 ± 1 kcal/mol  ([1,3] shift of a group)
→ C=CC(=N)OC.F: barrier 61 ± 1 kcal/mol; reaction energy 11 ± 1 kcal/mol  (loss of hydrogen fluoride)
→ CO.N#CCCF: barrier 65 ± 1 kcal/mol; reaction energy 13 ± 1 kcal/mol  (loss of methanol)
→ CO/C(N)=C\CF: barrier 68 ± 1 kcal/mol; reaction energy 13 ± 1 kcal/mol  ([1,3] hydrogen shift)
→ CO/C(N)=C/CF: barrier 72 ± 1 kcal/mol; reaction energy 9 ± 1 kcal/mol  ([1,3] hydrogen shift)
→ CO.N=C=CCF: barrier 77 ± 1 kcal/mol; reaction energy 39 ± 1 kcal/mol  (loss of methanol)
→ C=O.N[C]CCF: barrier 89 ± 1 kcal/mol; reaction energy 61 ± 1 kcal/mol  (loss of formaldehyde)
→ CCF.COC#N: barrier 107 ± 1 kcal/mol; reaction energy 27 ± 1 kcal/mol

# FPN1CN1.OC/C=C/NBr
→ F/P=[N+]1/CN1.N=CCCO.[Br-]: barrier 40 ± 1 kcal/mol; reaction energy 12 ± 2 kcal/mol  (loss of bromide)